Calculated relative energies of isomers, kcal/mol (electronic energies, gas phase; best shapes found; machine-learned potential)

CC1(C)SC1(C)F  0.0
C[C@H]1CS[C@@]1(C)F  0.1 ± 0.5
C=C(C)C(C)(F)S  4.7 ± 0.5

C=NN(C)C(=C=O)C(C)=O  0.0
C=NN(C)C(=C=O)C(=C)O  14.3 ± 0.7
C/N=N\COC(C)=C=C=O  26.3 ± 0.7

CN/C([BH2-]C(C)N=O)=[O+]/C  0.0
[BH3-]C(C)(N=O)/C(=[NH+]/C)OC  26.6 ± 0.7
B[C@](NC)(OC)[C@@H](C)N=O  34.6 ± 0.7

CC#CC1=CC(F)CC1  0.0
C=CC(F)C=C=C=CC  32.8 ± 0.6
C[C@H]1C#C[C@H]2[C@H](F)[C@H]2C1  51.1 ± 0.6

CC1C=CCCCC1  0.0
C[C@H]1CCC[C@H]2C[C@H]21  4.5 ± 0.3
C=CCCC/C=C/C  17.6 ± 0.3
C=CCC(C)CC=C  18.4 ± 0.3

O=C(/C=C(/[O-])O)C1CC1  0.0
O=C([O-])CC(=O)C1CC1  3.5 ± 0.4
O=C1CC([O-])=CCCO1  16.8 ± 0.4
C=C([O-])OC(=O)C1CC1  22.6 ± 0.4
[CH2-]CC1OC(=O)CC1=O  54.9 ± 0.4